Isomers, calculated energies in kcal/mol (electronic energies, gas phase; best shapes found; machine-learned potential, ±0.6 kcal/mol)

CC1=NCCNC1S  0
C=C1NCCNC1S  6
C/C(=C/S)NCC=N  12
C=CNC(S)C(C)=N  13
C=C1NCC[NH2+]C1[S-]  26

C=C1CCC(F)C1=O  0
CC(=C=O)C/C=C/F  22
C[C@@]12C[C@@H]1[C@@H](F)C2=O  25
C[C@@]12C[C@@H]1C(=O)[C@H]2F  25
CC1=C[C@@H]1[C@@H](F)C=O  50
CC1(/C(O)=C\F)C=C1  64